[R]C(C)=O with phosphine (addition): computed barriers for 11 substituents R (electronic energies, gas phase; relative to separate molecules; lowest routes found; machine-learned potential)

R = methoxy: COC(C)=O.P → COC(C)(O)P

R,barrier / kcal/mol,reaction energy / kcal/mol
methylsulfonyl,39.5 ± 0.6,-15.1 ± 0.6
silyl,40.2 ± 0.3,-13.8 ± 0.4
trifluoromethyl,40.6 ± 0.6,-15.2 ± 0.6
H,44.2 ± 0.3,-12.1 ± 0.3
carboxy,45.4 ± 0.5,-14.0 ± 0.5
2-furyl,46.1 ± 0.6,-6.5 ± 0.6
tert-butyl,46.6 ± 0.6,-6.5 ± 0.6
methyl,47.6 ± 0.3,-8.2 ± 0.4
chloro,47.9 ± 0.4,-4.8 ± 0.4
mercapto,53.5 ± 0.3,-3.1 ± 0.4
methoxy,54.3 ± 0.4,+7.1 ± 0.4